Easiest reactions found, calculated (gas phase, no zero-point energy; relative to the pair in contact; products in contact; ±0.6 kcal/mol)

reaction, reaction energy, barrier (kcal/mol)
COCCN=C=S.C[O-] -> CO.COC/C=N/[C-]=S | -4 | 1
COCCN=C=S.C[O-] -> CO.CO[CH-]CN=C=S | +13 | 14